Isomers by computed energy, kcal/mol (gas phase, electronic energies; best shapes found)

CC#CC(CC#N)CC=O < C=COC(C)=C=CCC#N < CC1=CC(CC=O)C=C=N1 < CC1=C=C(CC#N)CC1O < CC#C[C@H]1C=C=N[C@@H](O)C1 < CC#C[C@H]1C=C=N[C@H](O)C1
0, 20 ± 1, 29 ± 1, 41 ± 2, 49 ± 1, 50 ± 1

C=CCC(CC=O)[SiH2]O < CC(=O)CC([SiH3])CC=O < O=CCCC([SiH3])CC=O < O=CCC([SiH3])/C=C/CO < O=CC[C@H]([SiH3])C[C@H]1CO1
0, 26 ± 1, 34 ± 1, 45 ± 1, 55 ± 1